Computed reactions, easiest found (gas phase, no zero-point energy; products apart; ±0.6 kcal/mol)

CS(=O)(=O)OCCC=O
1. C=CC=O.CS(=O)(=O)O; energy change 15 kcal/mol, Ea = 43 kcal/mol
2. CS(=O)(=O)OC/C=C\O; energy change 6 kcal/mol, Ea = 69 kcal/mol
3. CS(=O)(=O)OC/C=C/O; energy change 9 kcal/mol, Ea = 70 kcal/mol  ([1,3] hydrogen shift)
4. C=S(=O)(O)OCCC=O; energy change 49 kcal/mol, Ea = 70 kcal/mol  ([1,3] hydrogen shift)